Isomers by computed energy, kcal/mol (gas phase, no zero-point energy; best shapes found; machine-learned potential)

| isomer | energy |
|---|---|
| NC(=S)COC(F)(F)F | 0 |
| N=C(S)COC(F)(F)F | 13 ± 1 |
| N/C(S)=C/OC(F)(F)F | 19 ± 1 |
| C=C(N)SOC(F)(F)F | 27 ± 1 |

| isomer | energy |
|---|---|
| CC(C)C(=N)/N=C\N | 0 |
| CC(C)N(C#N)CN | 8 ± 1 |
| CC1(C)C(=N)N1CN | 36 ± 1 |
| CC(C)C1=NN1CN | 57 ± 1 |

| isomer | energy |
|---|---|
| CN/N=C\C(O)C=C=O | 0 |
| CNNC(C=O)C=C=O | 0 |
| CNN[C@@H]1C(=C=O)[C@H]1O | 26 ± 1 |

| isomer | energy |
|---|---|
| N#CCCC(N)=S | 0 |
| N=C1CCC(=N)S1 | 5 ± 1 |
| N#CCCC(=N)S | 10 ± 1 |
| N#CC/C=C(/N)S | 17 ± 1 |
| N#C[C@@H]1C[C@]1(N)S | 27 ± 1 |
| N=C1CC1C(N)=S | 38 ± 1 |
| C=C=NSC(=C)N | 52 ± 1 |

| isomer | energy |
|---|---|
| O=C(F)C1=CCC(S)S1 | 0 |
| O=C=C1S[C@@H](S)C[C@H]1F | 23 ± 1 |
| O=C=C(S)C(F)CC=S | 36 ± 1 |
| O=CC(=S)C(F)/C=C/S | 38 ± 1 |
| [O-]/C=C1\C(F)CC2S[S+]12 | 40 ± 1 |
| OC1=C2S[C@H](C[C@H]2F)S1 | 64 ± 1 |

| isomer | energy |
|---|---|
| CC(=O)CC(N)=S | 0 |
| NC(=S)CCC=O | 5 ± 1 |
| NC(=S)/C=C/CO | 19 ± 1 |
| NC(=S)CC1CO1 | 28 ± 1 |
| N[C@@]12C[C@@H](CO1)S2 | 31 ± 1 |
| N=C(S)CC1CO1 | 41 ± 1 |
| N/C(S)=C\C1CO1 | 44 ± 1 |

| isomer | energy |
|---|---|
| N#Cc1c(N=S)coc1S | 0 |
| N#CC1=C(N=S)COC1=S | 3 ± 2 |
| N#Cc1c(N=[SH+])coc1[S-] | 8 ± 2 |
| S=C1OCC2=NSN=C=C12 | 22 ± 2 |

| isomer | energy |
|---|---|
| C/[O+]=C(\O)COC(C)=O | 0 |
| COC(=O)C/[O+]=C(/C)O | 5 ± 1 |
| CO/C(O)=C\[O+]=C(\C)O | 29 ± 1 |
| C=C(O)OC/C(O)=[O+]/C | 31 ± 1 |

| isomer | energy |
|---|---|
| FC1CNCNS1 | 0 |
| C=NSC(F)CN | 11 ± 1 |
| C=NCC(F)SN | 12 ± 1 |

| isomer | energy |
|---|---|
| CC1=NO/C1=C(/C)Cl | 0 |
| C=C(Cl)C1=C(C)NO1 | 13 ± 1 |
| CC(Cl)=C=C(C)N=O | 17 ± 1 |